Loss of methylamine: 6 computed examples (electronic energies, gas phase; products apart; closed-shell steps only; from a machine-learned potential, ±0.02 eV)

barrier, reaction energy in eV
CNC(=O)N=C(C)C | C=C(C)N=C=O.CN | 2.15 | 1.17
CNN(C)C(F)C=S | C=NC(F)C=S.CN | 3.35 | -0.06
CC(C)(CO)C(P)CN | CC(C)(C=P)CO.CN | 3.35 | 1.01
CNC(N)(C=O)CN | CN.N/C=C(\N)C=O | 2.80 | 0.25
CNN(C)C(F)C=S | C/N=C(\F)C=S.CN | 2.28 | -0.46
CNNCC(C)OC | CN.COC(C)C=N | 3.22 | -0.29